[4+2] cycloaddition, calculated (gas phase, no zero-point energy; relative to separate molecules; machine-learned potential)

(barrier; kcal/mol)
C=P.CC(=O)c1ccco1 | CC1=C2OC=CC2CPO1 | 18.5 ± 0.7
C=CC=C.O=Cc1ccco1 | O=C[C@@]12CC=CC[C@@H]1C=CO2 | 27.0 ± 0.4
C=COC.FC(F)c1ccco1 | CO[C@@H]1C[C@@H]2C=C[C@@]1(C(F)F)O2 | 28.4 ± 0.8
C#N.O=Cc1ccco1 | O=C[C@@]12C=C[C@@H](N=C1)O2 | 34.7 ± 0.6
O=CCC(=O)O.c1ccoc1 | O=CC[C@@]1(O)O[C@@H]2C=C[C@H]1O2 | 38.3 ± 0.5
O=Cc1ccco1.c1ccncc1 | O=C[C@@]12C=C[C@@H](O1)[C@H]1C=CC=N[C@H]12 | 40.0 ± 0.9